[1,5] shift of a group: 10 computed examples (gas phase, no zero-point energy; closed-shell steps only; from a machine-learned potential)

barrier in kcal/mol
COC1=C(C)OSCC(S)=C1 → CO/C(=C/C1(S)CS1)C(C)=O: 25.6 ± 2.2
C=C1C=C(CC)C(C)(Cl)C1 → CCC1=C(C)CC(CCl)=C1: 43.3 ± 0.7
COC1=C(C)OSCC(S)=C1 → C=C(S)/C=C(/OC)C1(C)OS1: 50.0 ± 0.8
NC#CC#CN=O → N#CC#CC(N)=O: 57.2 ± 0.5
CC=C=C=C(OC(=N)Cl)SC → CSC(=O)C#CC(C)C(=N)Cl: 59.3 ± 0.8
C=CC=C=C(C)C(=C)F → C=C(F)C/C=C\C#CC: 61.5 ± 0.6
CCC1C/C1=C(/F)C#N → CC/C=C1/CN=C=C1F: 65.7 ± 2.1
CC(=C=C=O)CC=O → C=C(C)C#COC=O: 74.6 ± 0.5
CC/C=C1/PCC1=O → C=CC1=C(OC)CP1: 76.8 ± 2.1
C=C(COC)C1=C(CC)OC1 → C=C1OC/C1=C(/CC)COC: 77.7 ± 2.1